Computed reactions and their energies (gas phase, electronic energies; closed-shell steps only; ±0.7 kcal/mol)

Reactions of C[C@H]1C[C@H]2CC[C@]1(CF)[SiH2]2
- C[C@H]1CC=CC[C@@]1([SiH3])CF: ΔE 11.3 kcal/mol
- C=CC[C@H]1CC[C@H](CF)[SiH2]1: ΔE 10.1 kcal/mol
- CC(C)C1(CF)CCC=[SiH]1: ΔE 31.9 kcal/mol
- C[C@H]1C[C@H]([SiH3])CC/C1=C/F: ΔE 8.5 kcal/mol